Computed reactions and their energies (gas phase, electronic energies; products apart; closed-shell steps only)

{
 "reactant": "CC12CN=C(C1)OCB2S",
 "reactions_kcal_mol": [
  {
   "product": "CC12C=NC(=[O+]C[BH-]1S)C2",
   "reaction_energy": 28.6,
   "error": 0.7,
   "type": "hydrogen shift"
  },
  {
   "product": "CC12CN=C3[OH+]C[B-]1(S)C32",
   "reaction_energy": 51.7,
   "error": 0.7
  }
 ]
}


{
 "reactant": "C=C1NC1NC",
 "reactions_kcal_mol": [
  {
   "product": "C=C([NH-])/C=[NH+]/C",
   "reaction_energy": -1.2,
   "error": 0.4,
   "type": "ring opening"
  },
  {
   "product": "C/N=C/C(C)=N",
   "reaction_energy": -35.0,
   "error": 0.4
  },
  {
   "product": "C=C1[N-]C1[NH2+]C",
   "reaction_energy": 32.1,
   "error": 0.4,
   "type": "[1,3] hydrogen shift"
  },
  {
   "product": "C=CC(=N)NC",
   "reaction_energy": -36.4,
   "error": 0.4
  },
  {
   "product": "C=C/N=C/NC",
   "reaction_energy": -32.1,
   "error": 0.4
  }
 ]
}


{
 "reactant": "C=CN(C)[C@@H](C)[C@@H](C)[SiH2]C",
 "reactions_kcal_mol": [
  {
   "product": "C/C=N\\C.C=CC(C)[SiH2]C",
   "reaction_energy": 18.4,
   "error": 0.7
  }
 ]
}


{
 "reactant": "N#COP1C=CCC1",
 "reactions_kcal_mol": [
  {
   "product": "O=C=NC1C=PCC1",
   "reaction_energy": -3.6,
   "error": 0.6,
   "type": "[3,3] sigmatropic shift"
  },
  {
   "product": "C1=CP=CC1.N=C=O",
   "reaction_energy": 8.8,
   "error": 0.6,
   "type": "loss of isocyanic acid"
  },
  {
   "product": "O=C=NP1C=CCC1",
   "reaction_energy": -20.6,
   "error": 0.6,
   "type": "[1,3] shift of a group"
  },
  {
   "product": "C1=CCCP=1.N=C=O",
   "reaction_energy": 64.4,
   "error": 2.1,
   "type": "loss of isocyanic acid"
  }
 ]
}